Easiest reactions found, calculated (gas phase, electronic energies; reactants and products apart; machine-learned potential, ±3 kJ/mol)

reaction, barrier, reaction energy (kJ/mol)
C#[N+][O-].[N-]=[N+]=NC[SiH3] >> [SiH3]C/N=[N+]1/N=C[N-]O1  85  -35
CC[C@](C)(S)C#C[C@@H](N)O >> CCC(C)(S)C#CC=O.N  175  42
CC[C@](C)(S)C#C[C@@H](N)O >> CCC(C)(S)C#CC=N.O  225  44
CC[C@](C)(S)C#C[C@@H](N)O >> CC[C@](C)(S)C1=[C-][C@H](O)[NH2+]1  227  200
CC[C@](C)(S)C#C[C@@H](N)O >> C#CC(C)(S)CC.NC=O  234  0
CC[C@](C)(S)C#C[C@@H](N)O >> CCC(C)(S)C(O)=C=CN  240  -11
CC[C@](C)(S)C#C[C@@H](N)O >> C=C.CC(S)=C=CC(N)O  250  99